Calculated reactions (gas phase, electronic energies; products apart; closed-shell steps only; ±0.6 kcal/mol)

reactant: CN1CC=CCC1(C)C([CH3:1])=[O:2]
product: CN1CC=CCC1(C)C(=[CH2:1])[OH:2]
bonds: broken C1-H3; formed O2-H3
reaction energy: 10 kcal/mol
barrier: 69 kcal/mol


reactant: C=CN=[C:1]=CC(CB[SiH3:3])=[O:2]
product: C=C/N=[CH:1]/C=C1/CB[SiH2:3][O:2]1
bonds: broken Si3-H4; formed C1-H4, O2-Si3
reaction energy: -41 kcal/mol
barrier: 34 kcal/mol

reactant: [SiH3]BCC(C=[C:3]=N[CH:2]=[CH2:1])=[O:4]
product: [SiH3]BCC1=C[C:3]2=N[CH:2]2[CH2:1][O:4]1
bonds: formed C1-O4, C2-C3
reaction energy: 22 kcal/mol
barrier: 39 kcal/mol

reactant: C=CN=[C:1]=[CH:2]C(=O)CB[SiH3:3]
product: C=C/N=[CH:1]\[CH:2]1C(=O)CB[SiH2:3]1
bonds: broken Si3-H4; formed C1-H4, C2-Si3
reaction energy: -24 kcal/mol
barrier: 41 kcal/mol

reactant: C=CN=[C:1]=CC(CB[SiH3:3])=[O:2]
product: C=C/N=[CH:1]\C=C1\CB[SiH2:3][O:2]1
bonds: broken Si3-H4; formed C1-H4, O2-Si3
reaction energy: -38 kcal/mol
barrier: 42 kcal/mol

reactant: O=C(CB[SiH3])[CH:4]=C=[N:3][CH:2]=[CH2:1]
product: O=C(CB[SiH3])[CH2:4]C#[N:3].[CH:1]#[CH:2]
bonds: broken C1-H5, C2-N3; formed C4-H5
reaction energy: 14 kcal/mol
barrier: 57 kcal/mol

reactant: C=[CH:1][N:2]=C=CC(CB[SiH3])=[O:3]
product: C=[CH:1][O:3]/C(=C\C#[N:2])CB[SiH3]
bonds: broken C1-N2; formed C1-O3
reaction energy: -10 kcal/mol
barrier: 63 kcal/mol


reactant: C[BH-:3](C)[O+:1]1C[CH:2]1CO
product: C[B:3](C)[O:1]C[CH2:2]CO
bonds: broken O1-C2, B3-H4; formed C2-H4
reaction energy: -64 kcal/mol
barrier: 39 kcal/mol

reactant: C[BH-:3](C)[O+:2]1C(CO)[CH2:1]1
product: C[B:3](C)[O:2]C(CO)[CH3:1]
bonds: broken C1-O2, B3-H4; formed C1-H4
reaction energy: -69 kcal/mol
barrier: 42 kcal/mol

reactant: OCC1[CH2:1][O+:2]1[BH-:4]([CH3:3])[CH3:5]
product: OCC([CH3:1])[O:2][BH:4][CH2:3][CH3:5]
bonds: broken C1-O2, C3-H6, B4-C5; formed C1-H6, C3-C5
reaction energy: -54 kcal/mol
barrier: 48 kcal/mol

reactant: C[BH-:3]([O+:1]1C[CH:2]1CO)[CH3:4]
product: C[BH:3][O:1]C[CH:2](CO)[CH3:4]
bonds: broken O1-C2, B3-C4; formed C2-C4
reaction energy: -56 kcal/mol
barrier: 52 kcal/mol

reactant: C[BH-:4]([O+:2]1C(CO)[CH2:1]1)[CH3:3]
product: C[BH:4][O:2]C(CO)[CH2:1][CH3:3]
bonds: broken C1-O2, C3-B4; formed C1-C3
reaction energy: -57 kcal/mol
barrier: 53 kcal/mol

reactant: C[BH-:5]([O+:2]1[CH2:1][CH:3]1CO)[CH3:4]
product: C[BH:5][O:2][CH3:4].OC[CH:3]=[CH2:1]
bonds: broken C1-O2, O2-C3, C4-B5; formed O2-C4
reaction energy: -27 kcal/mol
barrier: 54 kcal/mol


reactant: CC(C#[C:2]C(C)[SH:3])=[CH2:1]
product: CC(=C=[C:2]1C(C)[S:3]1)[CH3:1]
bonds: broken S3-H4; formed C1-H4, C2-S3
reaction energy: 2 kcal/mol
barrier: 46 kcal/mol

reactant: C=C(C)[C:1]#[C:2]C(C)[SH:3]
product: C=C(C)/[CH:1]=[C:2]1\C(C)[S:3]1
bonds: broken S3-H4; formed C1-H4, C2-S3
reaction energy: -12 kcal/mol
barrier: 61 kcal/mol

reactant: CC(C#[C:2]C(S)[CH3:3])=[CH2:1]
product: CC(=C=[C:2]1C(S)[CH2:3]1)[CH3:1]
bonds: broken C3-H4; formed C1-H4, C2-C3
reaction energy: 17 kcal/mol
barrier: 80 kcal/mol


reactant: CC[B:1](C)[CH:2](CN)[CH3:3]
product: CC[BH:1]C.NC[CH:2]=[CH2:3]
bonds: broken B1-C2, C3-H4; formed B1-H4
reaction energy: 32 kcal/mol
barrier: 34 kcal/mol

reactant: CC(CN)[B:3](C)[CH2:2][CH3:1]
product: CC(CN)[BH:3]C.[CH2:1]=[CH2:2]
bonds: broken C1-H4, C2-B3; formed B3-H4
reaction energy: 33 kcal/mol
barrier: 36 kcal/mol

reactant: CCB(C)[CH:1](C)[CH2:2][NH2:3]
product: CCB(C)[C:1](C)=[CH2:2].[NH3:3]
bonds: broken C1-H4, C2-N3; formed N3-H4
reaction energy: 9 kcal/mol
barrier: 52 kcal/mol


reactant: C[CH:3](N=[NH:4])[O:2][CH3:1]
product: C/[CH:3]=N/[NH2:4].[CH2:1]=[O:2]
bonds: broken C1-H5, O2-C3; formed N4-H5
reaction energy: 8 kcal/mol
barrier: 44 kcal/mol

reactant: CO[CH:1](C)N=[NH:2]
product: CO/[C:1](C)=N/[NH2:2]
bonds: broken C1-H3; formed N2-H3
reaction energy: -13 kcal/mol
barrier: 66 kcal/mol

reactant: CO[CH:1]([CH3:2])[N:3]=N
product: CO[CH:1]=[CH2:2].N=[NH:3]
bonds: broken C1-N3, C2-H4; formed N3-H4
reaction energy: 25 kcal/mol
barrier: 66 kcal/mol


reactant: C=C[CH:1]([N:2]=C=[O:3])[OH:4]
product: C(#[N:2])[OH:3].C=C[CH:1]=[O:4]
bonds: broken C1-N2, O4-H5; formed O3-H5
reaction energy: 31 kcal/mol
barrier: 36 kcal/mol

reactant: O[CH:2](C=[CH2:1])[N:3]=C=[O:4]
product: O/[CH:2]=C/[CH2:1][O:4]C#[N:3]
bonds: broken C2-N3; formed C1-O4
reaction energy: 23 kcal/mol
barrier: 37 kcal/mol

reactant: C=C[CH:1]([N:2]=C=O)[OH:3]
product: C=C[CH:1]=[O:3].O=C=[NH:2]
bonds: broken C1-N2, O3-H4; formed N2-H4
reaction energy: 7 kcal/mol
barrier: 42 kcal/mol

reactant: C=[CH:1][CH:2](O)[N:3]=C=[O:4]
product: C(#[N:3])[OH:4].C=[C:1]=[CH:2]O
bonds: broken C1-H5, C2-N3; formed O4-H5
reaction energy: 56 kcal/mol
barrier: 63 kcal/mol

reactant: O=[C:4]=N[CH:3](O)[CH:2]=[CH2:1]
product: O=[C:4]1N=[C:3](O)[CH2:2][CH2:1]1
bonds: broken C3-H5; formed C1-C4, C2-H5
reaction energy: -26 kcal/mol
barrier: 65 kcal/mol

reactant: C=[CH:1][CH:2](N=C=O)[OH:3]
product: C=[CH2:1].O=C=N[CH:2]=[O:3]
bonds: broken C1-C2, O3-H4; formed C1-H4
reaction energy: 10 kcal/mol
barrier: 85 kcal/mol


reactant: O=C(F)[C:1]1=C=C(Br)N=C[CH2:2]1
product: O=C(F)[C:1]#C/C(Br)=N\C=[CH2:2]
bonds: broken C1-C2
reaction energy: -3 kcal/mol
barrier: 28 kcal/mol

reactant: O=C(F)C1=C=[C:1](Br)[N:2]=[CH:3][CH2:4]1
product: O=C(F)C(C#[C:1]Br)=[CH2:4].[N:2]#[CH:3]
bonds: broken C1-N2, C3-C4
reaction energy: 4 kcal/mol
barrier: 38 kcal/mol

reactant: O=C(F)C1=[C:1]=C(Br)N=C[CH2:2]1
product: O=C(F)c1[cH:1]c(Br)nc[cH:2]1
bonds: broken C2-H3; formed C1-H3
reaction energy: -74 kcal/mol
barrier: 42 kcal/mol

reactant: F[C:2](C1=[C:3]=C(Br)N=[CH:4]C1)=[O:1]
product: F[C@:2]12C3=[C:3]1C(Br)=N[C@@H:4](C3)[O:1]2
bonds: formed O1-C4, C2-C3
reaction energy: 35 kcal/mol
barrier: 53 kcal/mol